Lowest calculated barriers found (gas phase, no zero-point energy; products apart; machine-learned potential, ±0.6 kcal/mol)

From CC1(Cl)CSC=C=N1
- C=C(C)Cl.N#CC=S: ΔE = -3.9 kcal/mol   barrier 19.7 kcal/mol  (retro-[4+2] cycloaddition)
- C#C/N=C(/C)Cl.C=S: ΔE = +28.4 kcal/mol   barrier 43.5 kcal/mol  (retro-[4+2] cycloaddition)
- CC1=CSC=C=N1.Cl: ΔE = +29.6 kcal/mol   barrier 43.7 kcal/mol  (loss of hydrogen chloride)